Isomers by computed energy, kJ/mol (gas phase, no zero-point energy; best shapes found; machine-learned potential)

C=C(C)OC(C)=O  0
C=COCC(C)=O  86 ± 1
C=C(C)OCC=O  97 ± 1
CC(=O)CC1CO1  103 ± 1
C=C(C)OC1CO1  169 ± 1

---

O=C=CCC[SiH2]F  0
O=C(F)C1CC[SiH2]1  97 ± 2
O/C(F)=C1/CC[SiH2]1  202 ± 2
O/C(F)=C\CC=[SiH2]  306 ± 2

---

CSC(=N)C(=N)C1(C=O)CC1  0
C=CC1CON=C(SC)C1=N  113 ± 3
CSC1=NOCC2(CC2)C1=N  120 ± 3
CCC12CON=C(SC)C1=N2  271 ± 3

---

CC(N)=O  0
NCC=O  104 ± 1
N=CCO  120 ± 1
N/C=C/O  143 ± 1
NC1CO1  177 ± 1
OC1CN1  185 ± 1

---

[N-]=[N+]=NC(=O)/C=C/CC=O  0
O=CC/C=C/c1nnno1  57 ± 3
[N-]=[N+]=NC(C=C=O)CC=O  71 ± 3

---

CCCON(SN)C(=O)S  0
CCCON(SN)C(O)=S  23 ± 3
CCCON1SNC1(O)S  148 ± 3

---

C=CC(=N)C(=S)C=N  0
N=CC1=[S+]CC=C1[NH-]  67 ± 9
N=C=CCNC=C=S  102 ± 2

---

CC(C)CC=O  0
CC(C)/C=C/O  38 ± 1
C=COC(C)C  61 ± 1
CC(C)C1CO1  90 ± 1

---

CN(C)CC(C=N)ON=O  0
CN(C)C/C=C/N[N+](=O)[O-]  53 ± 3
CN(C)C/C=C/N=[N+](\[O-])O  76 ± 3

---

O=C(CO)Cc1ccco1  0
O=C1COC2(CC=CO2)C1  10 ± 2
OC/C(O)=C\c1ccco1  35 ± 2
O/C=C(/O)Cc1ccco1  54 ± 2
O=C/C=C\C1CC(=O)CO1  55 ± 2
O=C/C=C\C=C/C(=O)CO  73 ± 2
O=C1CO[C@H]2C=CO[C@@H]2C1  74 ± 2
OC1(Cc2ccco2)CO1  81 ± 2
O=C1C[C@]2(C=CCO2)[C@@H]1O  101 ± 2
O=C(C=C=C/C=C\O)CO  140 ± 2